Calculated reaction path (electronic energies, gas phase; from a machine-learned potential, ±0.02 eV)

CC(CO)C(=O)[SiH3] → C/C=C(/O)[SiH3].C=O (loss of formaldehyde)

Reactant (Å):
C 0.945 -0.679 -1.170
C 0.241 -0.751 0.177
C -1.189 -1.286 0.016
O -1.798 -1.619 1.239
C 0.131 0.591 0.877
O -0.226 0.634 2.046
Si 0.416 2.268 -0.030
H 1.949 -0.269 -1.081
H 0.386 -0.059 -1.874
H 1.028 -1.674 -1.606
H 0.767 -1.425 0.856
H -1.158 -2.196 -0.582
H -1.785 -0.549 -0.539
H -1.568 -0.934 1.876
H -0.467 2.344 -1.211
H 1.819 2.367 -0.477
H 0.094 3.330 0.932

Transition state (Å), 1.59 eV above it:
C 1.042 -0.743 -1.273
C 0.512 -0.711 0.132
C -1.405 -1.240 0.140
O -1.796 -1.264 1.354
C 0.220 0.475 0.795
O -0.248 0.415 2.016
Si 0.218 2.197 -0.007
H 2.132 -0.728 -1.283
H 0.686 0.101 -1.862
H 0.725 -1.653 -1.784
H 0.764 -1.554 0.767
H -1.121 -2.182 -0.338
H -1.836 -0.508 -0.554
H -0.979 -0.397 1.980
H -0.468 2.147 -1.314
H 1.612 2.624 -0.225
H -0.477 3.114 0.906

Product (Å), at 0.81 eV:
C 2.252 -0.360 -0.718
C 1.002 -0.407 0.103
C -2.770 -2.013 0.368
O -1.959 -2.211 1.242
C 0.138 0.598 0.298
O -0.996 0.444 1.071
Si 0.192 2.345 -0.365
H 3.128 -0.574 -0.106
H 2.398 0.610 -1.186
H 2.223 -1.112 -1.509
H 0.784 -1.355 0.591
H -3.482 -2.795 0.071
H -2.822 -1.048 -0.152
H -1.071 -0.480 1.353
H -0.934 2.544 -1.299
H 1.454 2.622 -1.072
H 0.046 3.287 0.760

Bond lengths, start to saddle to product (Å; atoms in order): C2–C3 1.53, 1.99, 4.11; O4–H14 0.96, 1.35, 1.95; O6–H14 2.07, 1.09, 0.97


ON=C=CC1=CC(O)S1 → O/C=C/C(=S)C=C=NO (ring opening)

Reactant (Å):
O -0.321 -0.919 3.695
N 0.608 -0.163 2.946
C 0.119 0.471 2.012
C -0.215 1.191 0.961
C -0.215 0.643 -0.385
C 0.067 -0.560 -0.919
C -0.317 -0.293 -2.345
O 0.612 -0.493 -3.348
S -0.698 1.498 -1.863
H 0.245 -1.316 4.362
H -0.502 2.223 1.108
H 0.393 -1.485 -0.467
H -1.245 -0.763 -2.659
H 1.443 -0.101 -3.064

Transition state (Å), 0.55 eV above it:
O -0.439 -1.099 3.463
N 0.480 -0.221 2.842
C -0.002 0.482 1.955
C -0.334 1.285 0.965
C -0.237 0.877 -0.431
C 0.260 -0.306 -0.919
C -0.173 -0.432 -2.269
O 0.589 -0.921 -3.239
S -0.762 1.870 -1.723
H 0.118 -1.530 4.116
H -0.687 2.281 1.192
H 0.872 -1.042 -0.413
H -1.221 -0.459 -2.530
H 1.513 -0.852 -2.975

Product (Å), at -0.46 eV:
O 0.149 -1.160 3.171
N 0.861 -0.138 2.503
C 0.175 0.572 1.769
C -0.409 1.411 0.934
C -0.566 1.140 -0.498
C 0.001 -0.103 -0.990
C -0.086 -0.478 -2.277
O 0.412 -1.612 -2.794
S -1.357 2.250 -1.418
H 0.839 -1.551 3.715
H -0.815 2.337 1.316
H 0.507 -0.748 -0.279
H -0.585 0.133 -3.015
H 0.848 -2.120 -2.104

Bond lengths, start to saddle to product (Å; atoms in order): C7–S9 1.89, 2.44, 3.13


O=[N+]([O-])/C=C/CCl.[OH-] → O.[O-][N+]([O-])=C=CCCl (hydrogen transfer between molecules)

Reactant (Å):
C 0.209 -0.115 -0.870
C 0.267 -0.697 0.327
N 0.923 -1.991 0.444
O 1.007 -2.463 1.573
O 1.364 -2.555 -0.558
C -0.483 1.194 -1.012
Cl 0.606 2.346 -1.893
H 0.646 -0.588 -1.741
H -0.161 -0.245 1.238
H -0.743 1.603 -0.023
H -1.362 1.105 -1.646
O -1.139 1.199 1.745
H -1.388 1.624 2.568

Transition state (Å), 0.07 eV above it:
C 0.291 -0.040 -0.886
C 0.170 -0.630 0.304
N 0.868 -1.894 0.474
O 1.417 -2.083 1.556
O 0.873 -2.724 -0.437
C -0.424 1.246 -1.101
Cl 0.723 2.527 -1.688
H 0.869 -0.465 -1.700
H -0.482 -0.095 1.189
H -0.867 1.590 -0.166
H -1.170 1.172 -1.889
O -1.390 0.814 1.796
H -1.132 0.999 2.701

Product (Å), at -0.44 eV:
C 0.445 -0.035 -0.886
C 0.112 -0.698 0.231
N 0.797 -1.940 0.401
O 1.831 -1.958 1.081
O 0.288 -2.971 -0.060
C -0.240 1.238 -1.211
Cl 0.931 2.643 -1.331
H 1.180 -0.393 -1.606
H -1.141 0.075 1.479
H -0.949 1.508 -0.437
H -0.720 1.233 -2.187
O -1.716 0.633 2.064
H -1.073 1.083 2.613

Bond lengths, start to saddle to product (Å; atoms in order): C2–H9 1.10, 1.22, 1.93; H9–O12 1.82, 1.42, 0.99